Calculated reactions and barriers (gas phase, electronic energies; relative to separate molecules; products apart, ions in contact)

CC(N)[CH2:4][CH2:3][O:2]C#[C:1]C → CC(N)[CH:4]=[CH2:3].C[CH:1]=C=[O:2] (fragmentation): broken O2–C3, C4–H5; formed C1–H5; barrier 34.9 ± 0.6 kcal/mol, ΔE -11.8 ± 0.6 kcal/mol

CC(CCOC#[C:1]C)[NH2:2] → C[C@@H]1CCO[C][C@@H:1](C)[NH:2]1 (rearrangement): broken N2–H3; formed C1–N2, C1–H3; barrier 67.3 ± 2.1 kcal/mol, ΔE 17.3 ± 0.6 kcal/mol

CC#COCC[CH:1]([CH3:2])[NH2:3] → CC#COCC[CH:1]=[CH2:2].[NH3:3] (loss of ammonia): broken C1–N3, C2–H4; formed N3–H4; barrier 73.3 ± 0.6 kcal/mol, ΔE 17.9 ± 0.6 kcal/mol

CC#COC[CH2:1][CH:2](C)[NH2:3] → CC#COC[CH3:1].C[CH:2]=[NH:3] (fragmentation): broken C1–C2, N3–H4; formed C1–H4; barrier 87.8 ± 2.1 kcal/mol, ΔE 18.2 ± 0.6 kcal/mol

CC#COC[CH2:1][CH:2](N)[CH3:3] → CC#COC[CH3:1].N[CH:2]=[CH2:3] (fragmentation): broken C1–C2, C3–H4; formed C1–H4; barrier 103.1 ± 0.7 kcal/mol, ΔE 21.2 ± 0.6 kcal/mol

C/C=N/C(=C/[SH:1])[S:2][Cl:3] → C/C=N/C(C=[S:1])=[S:2].[ClH:3] (loss of hydrogen chloride): broken S1–H4, S2–Cl3; formed Cl3–H4; barrier 25.4 ± 0.6 kcal/mol, ΔE 9.8 ± 0.6 kcal/mol

C/[CH:1]=N/C(SCl)=[CH:2]/S → C[C@H:1]1N=C(SCl)[C@@H:2]1S (ring closure (ring of 4)): formed C1–C2; barrier 35.8 ± 0.6 kcal/mol, ΔE 7.0 ± 0.6 kcal/mol

C/[CH:1]=N/C(=[CH:2]/[SH:3])[S:4][Cl:5] → C[CH:1](/N=C1/[CH2:2][S:3][S:4]1)[Cl:5] (rearrangement): broken S3–H6, S4–Cl5; formed C1–Cl5, C2–H6, S3–S4; barrier 42.2 ± 0.6 kcal/mol, ΔE -11.9 ± 0.6 kcal/mol

C/C=N/C(=[CH:1]/S)[S:2][Cl:3] → C/C=N/C([CH:1](S)[Cl:3])=[S:2] ([1,3] shift of a group): broken S2–Cl3; formed C1–Cl3; barrier 42.6 ± 2.1 kcal/mol, ΔE -5.2 ± 0.6 kcal/mol

CC[NH:3]C(=O)F.N1=[N:2]C1=[CH2:1] → CC[N:3](C(=O)F)[N:2]1N=C1[CH3:1] (addition): broken N3–H4; formed C1–H4, N2–N3; barrier 48.0 ± 0.7 kcal/mol, ΔE -4.1 ± 0.7 kcal/mol

CCN[C:3](F)=[O:4].N1=[N:2]C1=[CH2:1] → CCN[C:3]1(F)[CH2:1]C2=N[N:2]2[O:4]1 ([4+2] cycloaddition): formed C1–C3, N2–O4; barrier 50.9 ± 0.7 kcal/mol, ΔE 35.8 ± 0.7 kcal/mol

CC[NH:3]C(F)=[O:4].N1=N[C:2]1=[CH2:1] → CC/[N:3]=C(\F)[O:4][CH2:1][CH:2]1N=N1 (addition): broken N3–H5; formed C1–O4, C2–H5; barrier 51.6 ± 0.7 kcal/mol, ΔE -8.4 ± 0.7 kcal/mol

C[CH2:2]NC(=O)F.N1=NC1=[CH2:1] → C/[CH:2]=[NH+]/C(=O)F.N1=C([CH3:1])[N-]1 (hydrogen transfer between molecules): broken C2–H3; formed C1–H3; barrier 54.5 ± 2.2 kcal/mol, ΔE 30.8 ± 2.1 kcal/mol

C=C1[N:1]=[N:2]1.CC[NH:3]C(=O)F → C=C1[N:1]([N:3](CC)C(=O)F)[NH:2]1 (addition): broken N3–H4; formed N1–N3, N2–H4; barrier 59.2 ± 0.7 kcal/mol, ΔE 5.5 ± 0.7 kcal/mol

CC[NH:3]C(F)=[O:4].N1=N[C:2]1=[CH2:1] → CC/[N:3]=C(/F)[O:4][CH2:1][CH:2]1N=N1 (addition): broken N3–H5; formed C1–O4, C2–H5; barrier 60.0 ± 0.7 kcal/mol, ΔE -3.5 ± 0.7 kcal/mol